Calculated reactions, lowest barriers found (electronic energies, gas phase; reactants and products apart; ±3 kJ/mol)

reaction, barrier, reaction energy (kJ/mol)
NC(F)C(=O)Cl.[SiH3]CC1CN1>>Cl[SiH2]CC1CN1.NC(F)C=O,161,-122
C/C=C(/C)C1(N(C)F)CN1>>C=NC(=N/C)/C(C)=C\C.F,149,-193
C/C=C(/C)C1(N(C)F)CN1>>C=C/C(C)=C1/CN1.CNF,260,127
CC12NCN1O2.CN1OC1=O>>CN(C(=O)O)N1CN2OC21C,14,-243